Calculated reaction energies (electronic energies, gas phase; reactants and products apart; closed-shell steps only; machine-learned potential)

{
  "reactant": "CCC(CCl)ONSC",
  "reactions_kcal_mol": [
    {
      "product": "C=C(CC)ONSC.Cl",
      "reaction_energy": 16.9,
      "error": 0.6,
      "type": "loss of hydrogen chloride"
    },
    {
      "product": "C/C=C/CCl.CSNO",
      "reaction_energy": 19.4,
      "error": 0.6
    }
  ]
}

{
  "reactant": "C/N=C/C(O)S.N#COC1CO1",
  "reactions_kcal_mol": [
    {
      "product": "C=N[C@H](N=C=O)[C@H](O)S.CC=O",
      "reaction_energy": -45.9,
      "error": 0.8
    }
  ]
}

{
  "reactant": "C=CC[SiH2]Cl.c1ccoc1",
  "reactions_kcal_mol": [
    {
      "product": "Cl[SiH2]C[C@H]1C[C@H]2C=C[C@@H]1O2",
      "reaction_energy": -11.9,
      "error": 0.7,
      "type": "[4+2] cycloaddition"
    },
    {
      "product": "C=CC[Si@H](Cl)[C@@H]1C=CCO1",
      "reaction_energy": -8.6,
      "error": 0.7,
      "type": "addition"
    },
    {
      "product": "Cl[SiH2]/C=C/CC1CC=CO1",
      "reaction_energy": -8.2,
      "error": 0.7,
      "type": "addition"
    },
    {
      "product": "Cl[SiH2]/C=C/CC1C=COC1",
      "reaction_energy": -6.2,
      "error": 0.7,
      "type": "addition"
    },
    {
      "product": "C=CC[C@H]1C=CO[C@H]1[SiH2]Cl",
      "reaction_energy": 0.1,
      "error": 0.7
    },
    {
      "product": "Cl[SiH2]C/C=C\\C1C=CCO1",
      "reaction_energy": -3.7,
      "error": 0.7,
      "type": "addition"
    },
    {
      "product": "Cl[SiH2]C/C=C/C1C=CCO1",
      "reaction_energy": -4.6,
      "error": 0.7,
      "type": "addition"
    }
  ]
}

{
  "reactant": "[SiH3]Cl.[SiH4]",
  "reactions_kcal_mol": [
    {
      "product": "Cl.[SiH3][SiH3]",
      "reaction_energy": 21.8,
      "error": 0.3
    },
    {
      "product": "[H][H].[SiH3][SiH2]Cl",
      "reaction_energy": 4.5,
      "error": 0.2
    }
  ]
}

{
  "reactant": "Cl.O=C(O)C[SiH2]Cl",
  "reactions_kcal_mol": [
    {
      "product": "O.O=C(Cl)C[SiH2]Cl",
      "reaction_energy": 9.2,
      "error": 0.5
    },
    {
      "product": "O=C(O)C[SiH](Cl)Cl.[H][H]",
      "reaction_energy": -20.2,
      "error": 0.5
    }
  ]
}

{
  "reactant": "C1=NCNCO1.N=C=CCOF",
  "reactions_kcal_mol": [
    {
      "product": "FC1NCNCO1.N#CC1CO1",
      "reaction_energy": -77.9,
      "error": 0.9
    },
    {
      "product": "FOC/C=C\\NC1N=CNCO1",
      "reaction_energy": -28.1,
      "error": 0.8,
      "type": "addition"
    },
    {
      "product": "N=C(CCOF)C1N=CNCO1",
      "reaction_energy": -34.2,
      "error": 0.8,
      "type": "addition"
    }
  ]
}

{
  "reactant": "C1=C2CSCC12.NC1=COC1N",
  "reactions_kcal_mol": [
    {
      "product": "N=C1[C@@H](N)O[C@H]1[C@@H]1[C@H]2CSC[C@H]21",
      "reaction_energy": -74.5,
      "error": 0.9,
      "type": "addition"
    }
  ]
}

{
  "reactant": "C=C[C@H]1[SiH2][C@@]1(CS)NC",
  "reactions_kcal_mol": [
    {
      "product": "C/C=C/[SiH2]/C(CS)=N/C",
      "reaction_energy": -19.3,
      "error": 0.7
    },
    {
      "product": "C/C=C/[SiH2]/C(=C\\S)NC",
      "reaction_energy": -22.9,
      "error": 0.7
    }
  ]
}